Computed reactions and their energies (gas phase, no zero-point energy; products apart; from a machine-learned potential, ±0.03 eV)

reaction, reaction energy (eV)
C=C=C(CC(S)OC)OC=N -> COC(S)CC#CCNC=O | -0.81
C=C=C(CC(S)OC)OC=N -> C=C=C(CC=S)OC=N.CO | +0.78
C=C=C(CC(S)OC)OC=N -> C=CC(=C)OC=N.COC=S | -0.24
C=C=C(CC(S)OC)OC=N -> C=C=C=CC(S)OC.NC=O | +0.37
C=C=C(CC(S)OC)OC=N -> C=C=C(/C=C/OC)OC=N.S | +0.84
C=C=C(CC(S)OC)OC=N -> C=C(C=N)C(=O)CC(S)OC | -1.23
C=C=C(CC(S)OC)OC=N -> C=C=C(O)CC(OC)SC=N | -0.11